Loss of hydrogen cyanide, calculated barrier and reaction energy (electronic energies, gas phase; products apart; closed-shell steps only; from a machine-learned potential)

(barrier, reaction energy; kcal/mol)
- CC1N=C1C#N → C#N.C=CC#N: 73.0 ± 0.4, -15.9 ± 0.4
- C#CC(F)N=C → C#N.C=C=CF: 45.2 ± 0.4, 5.2 ± 0.4
- C=NC(CCC)C(C)=O → C#N.CCC/C=C(/C)O: 52.5 ± 0.7, 12.1 ± 0.6
- CC(C=N)CCC(C)(C)C → C#N.CCCCC(C)(C)C: 102.4 ± 2.1, 9.5 ± 0.7
- N=C/N=N/C(=C/F)CN → C#N.N=N/C(=C/F)CN: 56.5 ± 0.6, 8.2 ± 0.6
- C=NN(CO)/C(O)=N\O → C#N.OC/N=C(\O)NO: 43.6 ± 0.7, -16.2 ± 0.6